Calculated relative energies of isomers, kJ/mol (electronic energies, gas phase; best shapes found; ±2 kJ/mol)

| isomer | energy |
|---|---|
| CCC#CC=C=PN | 0 |
| C#CP(N)C#CCC | 1 |
| C=C1C(=C=CC)P1N | 17 |